Isomers, calculated energies in kcal/mol (gas phase, no zero-point energy; best shapes found; ±0.6 kcal/mol)

O=C1NC(=O)C(O)N1 < NC(=O)C(O)N=C=O < NC(=O)NC(=O)C=O < O=C1N=C(O)C(O)N1 < O=C1N=C(O)NC1O < O=C1NC(O)=NC1O < N=C(O)NC(=O)C=O < O=C1N[C@@H]2O[C@]2(O)N1
0.0, 12.8, 14.5, 15.8, 17.8, 18.1, 21.9, 31.9